Calculated reaction energies (gas phase, no zero-point energy; products apart; closed-shell steps only; ±0.6 kcal/mol)

**C[C@@H]1C[C@H]1/C=N/C#N**

| product | reaction energy (kcal/mol) | kind |
|---|---|---|
| C=CC/C=C/NC#N | 2.4 |  |
| CC(C)C=C=NC#N | 7.6 |  |
| C[C@H]1[C@H]2[C@@H](N=C=N)[C@H]12 | 28.6 |  |
| C[C@]12C[C@H]1[C@@H]2N=C=N | 27.0 |  |

**C=CC(=O)OCC(N)=O**

| product | reaction energy (kcal/mol) | kind |
|---|---|---|
| C=CC(=O)OCC(=N)O | 11.6 | [1,3] hydrogen shift |
| C=CC1(O)NC(=O)CO1 | 10.2 |  |
| C=CC1(O)OCC(=N)O1 | 23.9 |  |
| CC=C=O.NC(=O)C=O | 30.3 |  |
| C=CC(=O)NC(=O)CO | 10.4 |  |
| N=C1COC(=O)CCO1 | 17.0 |  |
| C=C=C1OCC(N)(O)O1 | 52.5 |  |
| C=C=C(O)OCC(N)=O | 44.9 | [1,3] hydrogen shift |
| C=CC(=O)OC.N=C=O | 16.0 | loss of isocyanic acid |

**COCCOC(=O)/C=C/C(C)(C)C**

| product | reaction energy (kcal/mol) | kind |
|---|---|---|
| C=COC.CC(C)(C)/C=C/C(=O)O | 10.2 |  |